Calculated relative energies of isomers, kcal/mol (gas phase, no zero-point energy; best shapes found; machine-learned potential, ±0.6 kcal/mol)

CC/C(=N\NC)C(C)(O)O  0.0
CC/C(=N/NC)C(C)(O)O  2.0
CC[C@@]1(NNC)O[C@]1(C)O  20.2
CC[C-](N[NH2+]C)OC(C)=O  52.1

---

O=CC1(O)CCNN1  0.0
NNCCC(=O)C=O  11.9
O[C@@H]1O[C@@]12CCNN2  16.6
N=NCC/C(O)=C\O  21.4
O[C@@H]1N2CC[C@@]1(O)N2  22.2

---

C=C(F)CCCCl  0.0
FCC/C=C/CCl  3.8
F[C@@H]1C[C@H]1CCCl  11.9

---

CNCONC=S  0.0
CNCO/N=C/S  1.3
C=NOC[NH+](C)[S-]  19.2
CNCON1CS1  19.8
C=[N+]([S-])OCNC  21.4

---

CC(=O)C(C)(C=O)CF  0.0
CO/C=C(/CF)C(C)=O  15.5
CO/C(C)=C(\C=O)CF  19.0
C=C(OC)/C(=C/O)CF  26.8

---

C=NCC(=C)C(C)=O  0.0
C=C=C(C)CNC=O  1.0
C=C1CNCOC1=C  3.8
C=C1OCN2CC12C  9.2
C=NCC(=C)C(=C)O  10.3

---

ClC1=COC(Cl)C1  0.0
O=C/C(Cl)=C/CCl  0.2
O=C/C(Cl)=C\CCl  2.6
ClCC1OC=C1Cl  27.1
Cl/C=C1/OC1CCl  32.5

---

CC1(F)NNCCC1=O  0.0
C=NNC(C)(F)C(C)=O  11.8
C=C1OCNNC1(C)F  17.1
C=NNC(C)(F)C(=C)O  21.3
C=C(F)C(=C)OCNN  41.8
C#CC(C)(F)NNCO  46.0
C=C1O[CH-]N[NH2+]C1(C)F  95.6

---

CC[C@@H](O)[Si@]1(C)OC[C@@H](O)O1  0.0
CC[C@@H](O)[Si@H](COC)OC=O  46.6
CC[C@@H](O)[Si@@H]1COC[C@@H](O)O1  49.4
CC[C@@H](O)[Si@@H](O)COCC=O  54.3
CC[C@@H](O)[Si@@H](O)CO/C=C\O  59.5

---

O=C(F)CCC(=O)Br  0.0
C=C(Br)COC(=O)F  20.7
C/C=C(/Br)OC(=O)F  23.3
O=C(F)OC1(Br)CC1  30.5